Isomers, calculated energies in kJ/mol (electronic energies, gas phase; best shapes found; ±2 kJ/mol)

| isomer | energy |
|---|---|
| CN1CCC(=S)C1=S | 0 |
| CSC1=NCCC1=S | 12 |
| CSC1=NCC=C1S | 15 |
| CSC1=C(S)CC=N1 | 39 |
| CSC1=[NH+]CC=C1[S-] | 77 |
| CSC1=C([S-])CC=[NH+]1 | 93 |

| isomer | energy |
|---|---|
| C/C(=N/O)C(=O)Br | 0 |
| O=NCCC(=O)Br | 60 |
| CC(N=O)C(=O)Br | 65 |
| C/C=C(/Br)ON=O | 163 |